Calculated barriers (gas phase, no zero-point energy; relative to separate molecules; machine-learned potential, ±0.4 kcal/mol)

reaction, barrier (kcal/mol)
CS.C[SiH2]Cl>>CS[SiH](C)Cl.[H][H],44.4
CS.C[SiH2]Cl>>C.CS[SiH2]Cl,55.4
CS.C[SiH2]Cl>>C[SiH](Cl)CS.[H][H],75.1
CCO.[SiH3]Cl>>CCO[SiH2]Cl.[H][H],32.7
CCO.[SiH3]Cl>>OCC[SiH2]Cl.[H][H],73.8
CCCC#[N+]CO>>C=O.CCCC#[NH+],20.1
CCCC#[N+]CO>>CCC=C=NC[OH2+],45.8
CCCC#[N+]CO>>C=C.C=C=[NH+]CO,61.3
CCCC#[N+]CO>>C#[N+]CO.C=CC,64.5